Easiest reactions found, calculated (electronic energies, gas phase; products apart; closed-shell steps only; from a machine-learned potential, ±0.6 kcal/mol)

reaction, barrier, reaction energy (kcal/mol)
CCC(CC)/C(C)=C/F>>C/C=C/CC.C/C=C\F,115.6,24.6